Easiest reactions found, calculated (gas phase, no zero-point energy; products apart; closed-shell steps only; from a machine-learned potential)

**FC(F)(F)OC(Cl)CC1CCC1**
- Cl.FC(F)(F)O/C=C\C1CCC1: barrier 2.42 ± 0.04 eV   reaction energy 0.79 ± 0.04 eV
- Cl/C=C/C1CCC1.OC(F)(F)F: barrier 2.81 ± 0.04 eV   reaction energy 0.66 ± 0.04 eV
- FC(Cl)CC1CCC1.O=C(F)F: barrier 3.10 ± 0.04 eV   reaction energy 0.43 ± 0.04 eV
- FC(F)(F)OC(CCl)C1CCC1: barrier 3.47 ± 0.04 eV   reaction energy -0.03 ± 0.04 eV
- C=C[C@@H](C)C[C@@H](Cl)OC(F)(F)F: barrier 3.49 ± 0.09 eV   reaction energy -0.21 ± 0.04 eV
- C=C(CC)CC(Cl)OC(F)(F)F: barrier 3.56 ± 0.09 eV   reaction energy -0.21 ± 0.04 eV

* * *

**COCC(C)Cl**
- C/C=C\OC.Cl: barrier 2.51 ± 0.02 eV   reaction energy 0.77 ± 0.02 eV
- C/C=C/OC.Cl: barrier 2.54 ± 0.02 eV   reaction energy 0.71 ± 0.02 eV
- C=CCOC.Cl: barrier 2.55 ± 0.02 eV   reaction energy 0.97 ± 0.02 eV
- C=CCCl.CO: barrier 3.20 ± 0.02 eV   reaction energy 0.87 ± 0.02 eV
- C=C(C)Cl.CO: barrier 3.21 ± 0.02 eV   reaction energy 0.70 ± 0.02 eV
- COCCCCl: barrier 3.27 ± 0.02 eV   reaction energy 0.06 ± 0.02 eV
- CC1COC1.Cl: barrier 3.62 ± 0.02 eV   reaction energy 0.92 ± 0.02 eV
- COC(C)(C)Cl: barrier 4.61 ± 0.02 eV   reaction energy -0.28 ± 0.02 eV

* * *

**CC(=O)NC(Cl)CC#N**
- CC(=O)/N=C/CC#N.Cl: barrier 1.66 ± 0.03 eV   reaction energy 1.07 ± 0.03 eV
- CC(=N)O.N#C/C=C\Cl: barrier 2.34 ± 0.03 eV   reaction energy 1.40 ± 0.03 eV
- C=C=N.CC(=O)/N=C/Cl: barrier 2.84 ± 0.03 eV   reaction energy 2.40 ± 0.03 eV
- CC(=O)N1C(=N)CC1Cl: barrier 3.20 ± 0.03 eV   reaction energy 0.66 ± 0.03 eV
- C.N#CCC(Cl)N=C=O: barrier 3.73 ± 0.03 eV   reaction energy 0.81 ± 0.03 eV

* * *

**CC#CC(Cl)CO**
- C=O.CC=C=CCl: barrier 2.19 ± 0.02 eV   reaction energy 1.05 ± 0.02 eV
- CC(Cl)=C=CCO: barrier 2.25 ± 0.02 eV   reaction energy 0.11 ± 0.02 eV
- C=C=C=CCO.Cl: barrier 2.40 ± 0.02 eV   reaction energy 1.25 ± 0.02 eV
- CC#C/C=C/O.Cl: barrier 2.44 ± 0.02 eV   reaction energy 0.51 ± 0.02 eV
- CC#C/C=C\O.Cl: barrier 2.47 ± 0.02 eV   reaction energy 0.35 ± 0.02 eV
- C=C(Cl)C#CC.O: barrier 3.06 ± 0.02 eV   reaction energy 0.49 ± 0.02 eV
- CC1=CC(Cl)CO1: barrier 3.46 ± 0.02 eV   reaction energy -1.20 ± 0.02 eV
- C/C=C1/OCC1Cl: barrier 3.61 ± 0.02 eV   reaction energy -0.14 ± 0.02 eV
- C=O.CC#CCCl: barrier 4.21 ± 0.02 eV   reaction energy 0.96 ± 0.02 eV

* * *

**ClC(Br)Cc1ccccc1**
- Br.Cl/C=C/c1ccccc1: barrier 2.35 ± 0.03 eV   reaction energy 0.73 ± 0.03 eV
- Br/C=C/c1ccccc1.Cl: barrier 2.57 ± 0.03 eV   reaction energy 0.67 ± 0.03 eV
- ClC1(Br)CC12C=CCC=C2: barrier 3.88 ± 0.03 eV   reaction energy 1.89 ± 0.03 eV

* * *

**C=C(C)CC(O)Cl**
- C=C(C)CC=O.Cl: barrier 1.44 ± 0.02 eV   reaction energy 0.49 ± 0.02 eV
- C=C(C)C.O=CCl: barrier 1.65 ± 0.02 eV   reaction energy 0.49 ± 0.02 eV
- C=C(C)/C=C\O.Cl: barrier 1.83 ± 0.02 eV   reaction energy 0.68 ± 0.02 eV
- C=C(C)/C=C/O.Cl: barrier 1.88 ± 0.02 eV   reaction energy 0.65 ± 0.02 eV
- C=C(C)C(O)CCl: barrier 3.03 ± 0.02 eV   reaction energy 0.10 ± 0.02 eV
- C[C@@H]1CO[C@H](Cl)C1: barrier 3.27 ± 0.02 eV   reaction energy -0.35 ± 0.02 eV
- C[C@@H]1CO[C@@H](Cl)C1: barrier 3.42 ± 0.02 eV   reaction energy -0.37 ± 0.02 eV